Calculated reaction path (gas phase, no zero-point energy; ±2 kJ/mol)

OP1CCC1=S → OP1SC12CC2

11
reactant, positions in Å
O -0.82 1.21 1.40
P -0.20 -0.32 1.34
C 1.16 0.01 0.11
C 0.22 -0.19 -1.10
C -0.90 -0.85 -0.32
S -2.13 -1.79 -0.76
H -1.33 1.33 2.20
H 1.92 -0.76 0.19
H 1.62 0.99 0.20
H 0.60 -0.77 -1.94
H -0.14 0.77 -1.47

11
transition state, 153 kJ/mol above the reactant
O -1.04 1.37 1.54
P -0.64 -0.21 1.44
C 1.12 -0.38 -0.25
C 0.15 0.09 -1.29
C -0.64 -0.56 -0.23
S -1.34 -2.14 -0.18
H -1.03 1.69 2.45
H 1.56 -1.36 -0.34
H 1.65 0.38 0.31
H 0.14 -0.43 -2.23
H 0.06 1.17 -1.37

11
product, -22 kJ/mol relative to the reactant
O -1.71 1.14 1.20
P -0.75 -0.10 1.66
C 1.39 -0.59 -0.44
C 0.34 0.29 -1.11
C 0.01 -0.49 0.10
S -1.24 -1.74 0.41
H -2.26 1.42 1.93
H 1.66 -1.51 -0.94
H 2.19 -0.11 0.10
H -0.07 -0.06 -2.05
H 0.43 1.36 -1.01

Changing bonds at start, saddle and product (Å; atoms numbered as listed): P2–C3 1.86, 2.44, 3.04; P2–S6 3.20, 2.61, 2.12; C3–C5 2.27, 1.77, 1.48


CS[C@@]1(CCN)C[C@H](F)C1 → C=C(CCN)SC.C=CF (retro-[2+2] cycloaddition)

24
reactant, positions in Å
C -0.00 2.92 -0.17
S 0.04 1.94 1.34
C 0.05 0.26 0.65
C -1.28 -0.06 -0.03
C -1.34 -1.38 -0.79
N -0.73 -1.24 -2.12
C 0.49 -0.68 1.80
C 1.93 -0.56 1.28
F 2.64 -1.75 1.24
C 1.39 -0.07 -0.06
H 0.77 2.60 -0.86
H -0.98 2.88 -0.65
H 0.19 3.95 0.12
H -1.54 0.74 -0.73
H -2.05 -0.05 0.75
H -2.38 -1.71 -0.83
H -0.79 -2.15 -0.25
H -1.28 -0.60 -2.68
H -0.74 -2.13 -2.61
H 0.13 -1.69 1.64
H 0.28 -0.37 2.82
H 2.53 0.17 1.82
H 1.26 -0.90 -0.75
H 1.92 0.74 -0.56

24
transition state, 265 kJ/mol above the reactant
C -0.26 2.87 0.22
S -0.21 1.85 1.71
C -0.40 0.24 1.07
C -1.65 -0.08 0.29
C -1.58 -1.26 -0.67
N -0.80 -0.91 -1.85
C 0.63 -0.68 1.39
C 2.17 -0.26 0.66
F 3.11 -0.80 1.51
C 2.29 -0.75 -0.66
H 0.52 2.55 -0.48
H -1.23 2.84 -0.26
H -0.05 3.89 0.54
H -1.98 0.79 -0.27
H -2.45 -0.27 1.02
H -2.60 -1.57 -0.90
H -1.10 -2.11 -0.19
H -1.32 -0.24 -2.41
H -0.67 -1.72 -2.44
H 0.44 -1.72 1.15
H 1.02 -0.59 2.40
H 2.13 0.81 0.82
H 1.55 -0.46 -1.39
H 2.96 -1.57 -0.86

24
product, 88 kJ/mol relative to the reactant
C -0.07 2.36 -0.08
S -0.29 1.68 1.58
C -0.85 0.04 1.24
C -2.02 -0.18 0.31
C -1.71 -1.10 -0.87
N -0.72 -0.48 -1.75
C -0.31 -0.97 1.94
C 3.03 0.10 0.60
F 4.31 0.15 1.02
C 2.69 -0.56 -0.50
H 0.60 1.73 -0.66
H -1.02 2.48 -0.59
H 0.38 3.34 0.07
H -2.39 0.78 -0.07
H -2.85 -0.61 0.88
H -2.65 -1.35 -1.37
H -1.28 -2.03 -0.49
H -1.12 0.34 -2.19
H -0.49 -1.11 -2.51
H -0.71 -1.97 1.86
H 0.54 -0.81 2.59
H 2.36 0.64 1.25
H 1.65 -0.57 -0.80
H 3.43 -1.07 -1.09

Bond lengths, start to saddle to product (Å; atoms in order): C3–C10 1.55, 3.35, 3.99; C7–C8 1.53, 1.75, 3.75